Partners for C#CSC: lowest computed barriers found (gas phase, electronic energies; relative to the pair in contact; products in contact; ±1.8 kJ/mol)

| partner | products | barrier (kJ/mol) | reaction energy (kJ/mol) |
|---|---|---|---|
| methaniminium | C[S+]=C=CCN | 7 | -43 |
| methoxide | [CH-]=C(OC)SC | 28 | -50 |
| methanethiolate | CS/[C-]=C\SC | 44 | -16 |
| ammonium | C=C=[S+]C.N | 45 | 36 |
| borohydride | [BH3-]C[C]SC | 80 | -22 |